Isomers by computed energy, kJ/mol (gas phase, electronic energies; best shapes found; machine-learned potential, ±2 kJ/mol)

CB1CC=CC1  0
C=C/C=C\BC  88
C=BC/C=C\C  170

C/C(N)=C(/C)C#N  0
C/C(N)=C(\C)C#N  2
Cc1cn[nH]c1C  8
CC(=N)C(C)C#N  20

C=C(CS)/C(C)=C/C  0
C[C@@H]1C[C@@]2(CS2)[C@H]1C  4
CC1=C(CS)CC1C  21
C=C=C(CS)CCC  62

CCN1CCSC1C  0
C/C=N/CCSCC  34
C=CN(CC)C(C)S  62
C=CSCCNCC  76
CC[NH+]1C[CH-]SC1C  276